Easiest reactions found, calculated (electronic energies, gas phase; reactants and products apart; closed-shell steps only)

reaction, barrier, reaction energy (eV)
CC(C)C1(F)CC(=S)C1 >> C=C(F)C(C)C.C=C=S  2.06 ± 0.03  +1.15 ± 0.03
CC(C)C1(F)CC(=S)C1 >> CC(C)C1=CC(=S)C1.F  2.45 ± 0.03  +0.67 ± 0.03
CC(C)C1(F)CC(=S)C1 >> C=C(S)/C=C(/F)C(C)C  2.53 ± 0.09  +0.06 ± 0.03
CC(C)C1(F)CC(=S)C1 >> CC(C)C1(F)C=C(S)C1  2.55 ± 0.03  +0.23 ± 0.03
CC(C)C1(F)CC(=S)C1 >> CC(C)=C1CC(=S)C1.F  2.76 ± 0.03  +0.67 ± 0.03
N#CCCOS(=O)(=O)O >> N#CCCO.O=S(=O)=O  1.71 ± 0.03  +1.17 ± 0.03
N#CCCOS(=O)(=O)O >> C=CC#N.O=S(=O)(O)O  1.99 ± 0.03  +0.70 ± 0.03
N#CCCOS(=O)(=O)O >> N=C=CCOS(=O)(=O)O  4.06 ± 0.03  +1.14 ± 0.03
N#CCCOS(=O)(=O)O >> O=C1CCOS(=O)(O)=N1  4.46 ± 0.03  +0.80 ± 0.03
C=C/N=C(C)/C(C)=N/C >> C=C(/N=C\C)/C(C)=N/C  1.83 ± 0.03  +0.21 ± 0.03
C=C/N=C(C)/C(C)=N/C >> C=C(/N=C/C)/C(C)=N/C  2.81 ± 0.03  +0.14 ± 0.03
C[Si](C)(C)COS(=O)(=O)O >> C[Si](C)(C)C[OH+]S(=O)(=O)[O-]  1.63 ± 0.03  +0.67 ± 0.03
C[Si](C)(C)COS(=O)(=O)O >> C[Si](C)(C)OS1(=O)(O)CO1  2.64 ± 0.03  +1.47 ± 0.03
C[Si](C)(C)COS(=O)(=O)O >> C[Si](C)(C)OCOS(=O)O  2.81 ± 0.03  -0.77 ± 0.03
C[Si](C)(C)COS(=O)(=O)O >> CC[Si](C)(C)OS(=O)(=O)O  3.11 ± 0.03  -1.65 ± 0.03
C[Si](C)(C)COS(=O)(=O)O >> C[Si](C)(C)C1OS1(=O)(O)O  3.43 ± 0.03  +2.53 ± 0.04
CC(C)N=S.CN(C)CO >> CC(C)[N-]SOC[NH+](C)C  1.28 ± 0.09  +0.19 ± 0.09
CC(C)N=S.CN(C)CO >> CC(C)NSOCN(C)C  1.46 ± 0.09  -1.20 ± 0.09
CC(O)=C=C1N=NCC1N >> CC([O-])=C=C1N=[NH+]CC1N  2.45 ± 0.03  +1.11 ± 0.09
CC(O)=C=C1N=NCC1N >> CC(O)C#C/N=N\CC=N  2.60 ± 0.03  +1.45 ± 0.03
CC(O)=C=C1N=NCC1N >> C=N/N=C1/C(=C(/C)O)C1N  2.64 ± 0.03  +1.02 ± 0.03
CC(O)=C=C1N=NCC1N >> CC(O)=C=C1[N-]NCC1=[NH2+]  3.69 ± 0.03  +1.52 ± 0.09
CC(O)=C=C1N=NCC1N >> C.NC1CN=NC1=C=C=O  4.15 ± 0.03  +0.63 ± 0.03